Hydrogen shift: 9 computed examples (gas phase, electronic energies; closed-shell steps only; ±0.02 eV)

(barrier, reaction energy; eV)
- OC1=NSCN1 → OC1=N[SH+]C[N-]1: 2.35, 1.28
- CC(F)C1=CNCO1 → CC(F)C1=[O+][CH-]NC1: 3.18, 1.79
- C[C@H]1CNCC[C@@H]1N → C[C-]1C[NH2+]CCC1N: 3.30, 3.04
- CC1(Cl)NCNC=CC1=C=S → CC1(Cl)[NH2+]C[N-]C=CC1=C=S: 2.50, 1.75
- Cc1cccnn1 → C=C1C=CC=NN1: 2.93, 0.66
- CC(C)=C1OC(C)P1 → CC(C)=C1[OH+]C(C)[P-]1: 2.74, 2.30
- C[C@H]1S[C@@]2(C)[SiH2][C@@H]12 → CC1[SH+]C2(C)[SiH-]C12: 2.06, 2.00
- CC(F)C1=CNCO1 → C[C@H](F)[C@H]1[CH-][NH+]=CO1: 2.80, 1.48
- C1CNC2(CC2)OC1 → [CH-]1CC12[NH2+]CCCO2: 3.47, 3.25